Ring closure (ring of 4), calculated (gas phase, electronic energies; from a machine-learned potential)

reaction energy, barrier in eV
C=C1C2=CCOC1CO2 → C1O[C@H]2COC3=C2C[C@H]13: 0.13 ± 0.02, 1.83 ± 0.02
S=C=C1CN=C=C1C(=S)Cl → S=C=C1CN=C2SC(Cl)=C12: -1.33 ± 0.09, 0.26 ± 0.09
COC1=C(Cl)C=C=CC1 → COC12CC=C1C=C2Cl: 1.12 ± 0.03, 2.08 ± 0.03
C=C=C(Cl)/C(O)=C/C → C=C1C(Cl)=C(O)C1C: -0.42 ± 0.02, 1.43 ± 0.02
C/C=C(/N=C/CCl)SN → C[C@H]1C(SN)=N[C@@H]1CCl: -0.09 ± 0.03, 1.46 ± 0.03
C=NC(=S)C1CN1 → C1N=C(C2CN2)S1: -0.03 ± 0.02, 0.95 ± 0.02